Computed reactions, easiest found (electronic energies, gas phase; reactants and products apart; closed-shell steps only; machine-learned potential)

From B[C@@](C)(C#C)[C@H](C)[C@H](N)O

| product | barrier (eV) | reaction energy (eV) | kind |
|---|---|---|---|
| B[C@@](C)(C#C)[C@H](C)C=O.N | 1.77 ± 0.03 | 0.33 ± 0.03 | loss of ammonia |
| B[C@@](C)(C#C)[C@H](C)C=N.O | 2.33 ± 0.03 | 0.45 ± 0.03 | loss of water |
| B[C@@]1(C)C(=C)O[C@@H](N)[C@H]1C | 2.45 ± 0.03 | -1.35 ± 0.03 |  |
| BC(C)(C#C)CC.N=CO | 4.29 ± 0.03 | 0.38 ± 0.03 |  |

From CC(=O)C(C)(Cl)/N=C/CO

| product | barrier (eV) | reaction energy (eV) | kind |
|---|---|---|---|
| CC(=O)[C@@](C)(Cl)N[C@@H]1CO1 | 2.33 ± 0.03 | 0.68 ± 0.03 |  |
| C/C(O)=C(/C)Cl.N#CCO | 2.38 ± 0.03 | 0.76 ± 0.03 |  |
| C/C(Cl)=N/CCO.C=C=O | 2.87 ± 0.03 | 0.98 ± 0.03 | loss of ketene |
| C=O.[C-]#[N+][C@@](C)(Cl)[C@@H](C)O | 3.44 ± 0.03 | 1.49 ± 0.03 | loss of formaldehyde |
| C=C(O)C(C)(Cl)/N=C/CO | 3.49 ± 0.03 | 0.51 ± 0.03 | [1,3] hydrogen shift |
| C[C@@H]1OC(CO)=N[C@]1(C)Cl | 3.88 ± 0.03 | -0.58 ± 0.03 |  |
| C=NC(C)(Cl)C(C)=O.C=O | 4.50 ± 0.03 | 0.99 ± 0.03 | loss of formaldehyde |

From CC/N=C/[SiH](CC)CCl

| product | barrier (eV) | reaction energy (eV) | kind |
|---|---|---|---|
| CCN1C[Si]1(CC)CCl | 2.63 ± 0.03 | 0.18 ± 0.03 |  |
| CC/N=C/C[SiH](Cl)CC | 3.29 ± 0.03 | -1.69 ± 0.03 |  |
| C=C.CC/N=C/[SiH2]CCl | 3.51 ± 0.03 | 1.51 ± 0.03 | loss of ethylene |
| C/C=N/C=[SiH]\CCl.CC | 4.09 ± 0.03 | 1.94 ± 0.03 | loss of ethane |

From C=NOCC(C)(N)O

| product | barrier (eV) | reaction energy (eV) | kind |
|---|---|---|---|
| C=NOCC(C)=O.N | 1.86 ± 0.02 | 0.42 ± 0.02 | loss of ammonia |
| C=NOCC(C)=N.O | 2.36 ± 0.02 | 0.59 ± 0.02 | loss of water |
| C=NO/C=C(/C)N.O | 2.59 ± 0.02 | 0.67 ± 0.02 | loss of water |
| CC1(N)CONCO1 | 2.70 ± 0.02 | -0.08 ± 0.02 |  |
| CN1OCC(C)(N)O1 | 3.22 ± 0.02 | 1.03 ± 0.02 |  |

From C[C@@]1(Cl)OC2=C(O)C[C@@]2(O)O1

| product | barrier (eV) | reaction energy (eV) | kind |
|---|---|---|---|
| CC(=O)OC1=C(O)CC1=O.Cl | 0.49 ± 0.03 | -1.27 ± 0.03 | loss of hydrogen chloride |
| C=C(O)C1=C(O)OC(C)(Cl)O1 | 1.32 ± 0.03 | -1.03 ± 0.03 | ring opening |

From CN1CC=C1C=C=S

| product | barrier (eV) | reaction energy (eV) | kind |
|---|---|---|---|
| C=C/C(C=C=S)=N/C | 1.28 ± 0.03 | -0.72 ± 0.02 | ring opening |
| C=[N+]1CC=C1/C=C/[S-] | 2.03 ± 0.03 | 0.92 ± 0.02 | [1,5] hydrogen shift |
| C[NH+]1CC=C1C#C[S-] | 2.71 ± 0.03 | 0.86 ± 0.03 | [1,3] hydrogen shift |
| CN1C=C/C1=C\C=S | 3.58 ± 0.04 | -0.14 ± 0.02 | [1,5] hydrogen shift |

From C=CC#CC.N=C=NN=O

| product | barrier (eV) | reaction energy (eV) | kind |
|---|---|---|---|
| C=CC1=C(C)C(=N)N1N=O | 1.15 ± 0.09 | -1.47 ± 0.03 | [2+2] cycloaddition |
| C=CC1=C(C)C(=N)N=[N+]1[O-] | 1.58 ± 0.09 | -2.63 ± 0.03 | [3+2] cycloaddition |

From C=C=CCCl.NNC(=S)Cl

| product | barrier (eV) | reaction energy (eV) | kind |
|---|---|---|---|
| C=CC(=C)SC(Cl)(Cl)NN | 1.12 ± 0.03 | -0.53 ± 0.03 |  |
| C#C[C@@H](CCl)S[C@@H](Cl)NN | 1.76 ± 0.03 | -0.08 ± 0.03 | addition |
| NNC(S)(Cl)CC#CCCl | 1.89 ± 0.03 | -0.30 ± 0.03 | addition |